Computed reactions, easiest found (gas phase, electronic energies; products apart; closed-shell steps only; from a machine-learned potential)

Reactions of OB(O)N1CC1c1ccco1
  [CH2-]/[N+](=C\c1ccco1)B(O)O   reaction energy +18 ± 1 kcal/mol   barrier 38 ± 2 kcal/mol
  O[B-](O)=NC/C=C1\C=CC=[O+]1   reaction energy +42 ± 2 kcal/mol   barrier 53 ± 2 kcal/mol
  OB(O)/N=C\Cc1ccco1   reaction energy -13 ± 1 kcal/mol   barrier 56 ± 2 kcal/mol
  OB1O[C@@]2(CC=CO2)[C@H]2CN12   reaction energy +8 ± 1 kcal/mol   barrier 63 ± 1 kcal/mol
  OB(O)[NH+]1[CH-]C1c1ccco1   reaction energy +43 ± 1 kcal/mol   barrier 70 ± 1 kcal/mol
  OB(O)/N=C/C=C1\CC=CO1   reaction energy -3 ± 1 kcal/mol   barrier 73 ± 1 kcal/mol
  OBO.c1coc(C2=NC2)c1   reaction energy +51 ± 1 kcal/mol   barrier 80 ± 1 kcal/mol

Reactions of C=CCN1CC1
  C1=NC1.C=CC   reaction energy +25 ± 1 kcal/mol   barrier 54 ± 1 kcal/mol

Reactions of COC(=O)C1CN1B(O)O
  C=[N+]1C=C(OC)O[B-]1(O)O   reaction energy -1 ± 1 kcal/mol   barrier 48 ± 1 kcal/mol
  CO[C@@]1(O)OB(O)N2C[C@@H]21   reaction energy +16 ± 1 kcal/mol   barrier 52 ± 1 kcal/mol
  CO.O=C1OB(O)N2CC12   reaction energy +22 ± 1 kcal/mol   barrier 57 ± 1 kcal/mol
  CO/C(O)=C1/CN1B(O)O   reaction energy +40 ± 1 kcal/mol   barrier 79 ± 1 kcal/mol
  C1=NC1.COC=O.O=BO   reaction energy +79 ± 1 kcal/mol   barrier 89 ± 1 kcal/mol

Reactions of NCN1CC1c1ccccc1
  C=NC(CN)c1ccccc1   reaction energy -10 ± 1 kcal/mol   barrier 60 ± 1 kcal/mol
  N/C=N/C/C=C1\C=CC=CC1   reaction energy +9 ± 1 kcal/mol   barrier 63 ± 1 kcal/mol

Reactions of C[Si](C)(C)N1CC1CC#N
  C[Si](C)(C)NC/C=C\C#N   reaction energy -10 ± 1 kcal/mol   barrier 54 ± 1 kcal/mol
  C[SiH](C)C.N#CCC1=NC1   reaction energy +54 ± 1 kcal/mol   barrier 85 ± 1 kcal/mol
  C.C=[Si](C)N1CC1CC#N   reaction energy +53 ± 1 kcal/mol   barrier 94 ± 1 kcal/mol

Reactions of C#CCN1CC1S
  C#CCNCC=S   reaction energy -10 ± 1 kcal/mol   barrier 31 ± 1 kcal/mol
  C=C=C.SC1=NC1   reaction energy +18 ± 1 kcal/mol   barrier 53 ± 1 kcal/mol
  C=C=C.SC1C=N1   reaction energy +24 ± 1 kcal/mol   barrier 53 ± 1 kcal/mol
  C1[C-]2C[S+]2C2CN12   reaction energy +23 ± 1 kcal/mol   barrier 59 ± 2 kcal/mol
  C=C1CN2CC2S1   reaction energy -35 ± 1 kcal/mol   barrier 60 ± 1 kcal/mol
  C#CCN(C)C=S   reaction energy -26 ± 1 kcal/mol   barrier 66 ± 1 kcal/mol

Reactions of Fc1ccc([C@@H]2CN2[C@@H]2CO2)cc1
  FC1=CC/C(=C\C/N=C2/CO2)C=C1   reaction energy +19 ± 1 kcal/mol   barrier 52 ± 1 kcal/mol

Reactions of OB(O)N1CC1C1CC1
  OB(O)[NH+]1[CH-]C1C1CC1   reaction energy +44 ± 1 kcal/mol   barrier 67 ± 1 kcal/mol
  C=CCC1CN1B(O)O   reaction energy -6 ± 1 kcal/mol   barrier 74 ± 2 kcal/mol
  OB(O)NCC=C1CC1   reaction energy -5 ± 1 kcal/mol   barrier 77 ± 1 kcal/mol
  CC/C=C1\CN1B(O)O   reaction energy 0 ± 1 kcal/mol   barrier 79 ± 2 kcal/mol